Computed reactions, easiest found (gas phase, no zero-point energy; products apart; from a machine-learned potential, ±0.6 kcal/mol)

{"reactant": "COc1ccc(COC(=O)OC[SiH3])cc1", "reactions_kcal_mol": [{"product": "C=C1C=CC(OC)=CC1OC(=O)OC[SiH3]", "barrier": 54, "reaction_energy": 27, "type": "[3,3] sigmatropic shift"}, {"product": "C=O.COc1ccc(COC(=O)[SiH3])cc1", "barrier": 80, "reaction_energy": 27, "type": "loss of formaldehyde"}]}

{"reactant": "COC(=O)OC[SiH3]", "reactions_kcal_mol": [{"product": "COC1OC[SiH2]O1", "barrier": 49, "reaction_energy": -13}, {"product": "CO[SiH2]COC=O", "barrier": 56, "reaction_energy": -21}, {"product": "COC(=O)O[SiH2]C", "barrier": 64, "reaction_energy": -47}, {"product": "C=[SiH2].COC(=O)O", "barrier": 65, "reaction_energy": 28}, {"product": "C1O[SiH2]1.COC=O", "barrier": 73, "reaction_energy": 20}, {"product": "C.O=C1OC[SiH2]O1", "barrier": 76, "reaction_energy": -30, "type": "loss of methane"}, {"product": "CO[C]O.O=C[SiH3]", "barrier": 103, "reaction_energy": 72}]}

{"reactant": "CCCOC(=O)OCc1ccc(F)cc1", "reactions_kcal_mol": [{"product": "C=CC.O=C(O)OCc1ccc(F)cc1", "barrier": 53, "reaction_energy": 15, "type": "loss of propene"}]}

{"reactant": "CCOC(=O)OCP(C)C", "reactions_kcal_mol": [{"product": "C=C.CP(C)COC(=O)O", "barrier": 53, "reaction_energy": 19, "type": "loss of ethylene"}, {"product": "CCOC1(O)CP(C)CO1", "barrier": 81, "reaction_energy": 11}, {"product": "CCOC(=O)CP(C)CO", "barrier": 94, "reaction_energy": 2}, {"product": "C=O.CC(=O)OCP(C)C", "barrier": 113, "reaction_energy": 25, "type": "loss of formaldehyde"}]}